Loss of fluoromethane, calculated barrier and reaction energy (gas phase, no zero-point energy; products apart; closed-shell steps only)

(barrier, reaction energy; kcal/mol)
C/N=C(/CN)CCF → C=NC(=C)CN.CF: 84.9 ± 0.6, +26.0 ± 0.6
CC(C)(O)C(O)CF → CC(C)(O)C=O.CF: 92.2 ± 0.6, +17.0 ± 0.6
C=C(CC)C(C)(O)CF → C=C(CC)C(C)=O.CF: 87.8 ± 0.6, +8.9 ± 0.6
N#CN(/C=N\O)CF → CF.N#C/N=C/N=O: 77.8 ± 2.1, +40.4 ± 2.1
CC(CF)/C(O)=C\S → C/C=C(/O)C=S.CF: 76.9 ± 0.6, +17.6 ± 0.6
COC(N)F → CF.NC=O: 75.0 ± 0.4, +2.6 ± 0.3
CCC(F)(Cl)Cl → C=C(Cl)Cl.CF: 116.0 ± 0.5, +31.9 ± 0.4